Computed reactions and barriers (electronic energies, gas phase; reactants and products apart; closed-shell steps only; from a machine-learned potential, ±0.7 kcal/mol)

CCN(C)C[CH:1](C=C=[NH:3])[NH2:2]>>CCN(C)C/[CH:1]=C\C#[N:3].[NH3:2]
broken C1–N2, N3–H4; formed N2–H4
ΔE -11 kcal/mol; Ea = 31 kcal/mol

CCN(C)CC([NH2:1])[CH:2]=C=N>>CCN(C)CC([NH3+:1])[C:2]#C[NH-]
broken C2–H3; formed N1–H3
ΔE 46 kcal/mol; Ea = 56 kcal/mol

CCN(C)[CH2:1][CH:2](C=C=N)[NH2:3]>>CCN(C)/[CH:1]=[CH:2]\C=C=N.[NH3:3]
broken C1–H4, C2–N3; formed N3–H4
ΔE 11 kcal/mol; Ea = 73 kcal/mol

CCN(C)CC([NH2:1])[CH:2]=[C:3]=N>>CCN(C)CC1[NH:1][C:3](=N)[CH2:2]1
broken N1–H4; formed N1–C3, C2–H4
ΔE -13 kcal/mol; Ea = 75 kcal/mol

CN(CC(N)[CH:3]=[C:4]=N)[CH2:2][CH3:1]>>CN1C[C@H](N)[C@H:3]([C:4](=N)[CH3:1])[CH2:2]1
broken C1–C2; formed C1–C4, C2–C3
ΔE -28 kcal/mol; Ea = 80 kcal/mol

CCN(C)CC(N)[CH:1]=C=[NH:2]>>CCN(C)CC(N)[C:1]#C[NH2:2]
broken C1–H3; formed N2–H3
ΔE 14 kcal/mol; Ea = 89 kcal/mol

CC(N)=[C:1]=[O:2].N=[C:3]=C(ON)[OH:4]>>C/C(N)=[C:1](/[OH:2])[C:3](=N)C(ON)=[O:4]
broken O4–H5; formed C1–C3, O2–H5
ΔE -78 kcal/mol; Ea = 8 kcal/mol

C[C:1](N)=[C:2]=O.NOC(O)=C=[NH:3]>>C[CH:1](N)[C:2](=O)[N:3]=C=C(O)ON
broken N3–H4; formed C1–H4, C2–N3
ΔE -34 kcal/mol; Ea = 36 kcal/mol

CO/[C:1](F)=N/SC(C)=C(C)[CH3:2]>>CO[CH:1](F)/N=[S+]/[C-](C)C(C)=[CH2:2]
broken C2–H3; formed C1–H3
ΔE 25 kcal/mol; Ea = 57 kcal/mol

CO/C(F)=N/[S:1][C:2](=C(C)C)[CH3:3]>>CC(C)=[C:2]=[CH2:3].CO/C(F)=N/[SH:1]
broken S1–C2, C3–H4; formed S1–H4
ΔE 38 kcal/mol; Ea = 85 kcal/mol